Calculated reactions and barriers (electronic energies, gas phase; products apart; machine-learned potential, ±0.6 kcal/mol)

CC1=C(Cl)CN1[CH:1]([OH:2])[Cl:3]>>CC1=C(Cl)CN1[CH:1]=[O:2].[ClH:3]
broken C1-Cl3, O2-H4; formed Cl3-H4
activation energy 10.5 kcal/mol   reaction energy 1.2 kcal/mol

CC1=C(Cl)[CH2:1][N:2]1C(O)Cl>>C/C(C(Cl)=[CH2:1])=[N:2]\C(O)Cl
broken C1-N2
activation energy 33.9 kcal/mol   reaction energy -12.9 kcal/mol

CC1=[C:1](Cl)C[N:2]1[CH:3](Cl)[OH:4]>>CC1=[N:2]C[CH:1]1Cl.Cl[CH:3]=[O:4]
broken N2-C3, O4-H5; formed C1-H5
activation energy 38.3 kcal/mol   reaction energy 4.5 kcal/mol

CC1=C(Cl)C[N:1]1[CH:2](Cl)[OH:3]>>CC1=C(Cl)C[NH:1]1.Cl[CH:2]=[O:3]
broken N1-C2, O3-H4; formed N1-H4
activation energy 38.7 kcal/mol   reaction energy 13.7 kcal/mol

CC1=C(Cl)[CH2:1][N:2]1C(O)Cl>>C/C(C(Cl)=[CH2:1])=[N:2]/C(O)Cl
broken C1-N2
activation energy 39.9 kcal/mol   reaction energy -12.6 kcal/mol